[2+2] cycloaddition, calculated (electronic energies, gas phase; relative to separate molecules; ±0.8 kcal/mol)

(barrier, reaction energy; kcal/mol)
CC1([SiH3])C=C1.O=C1OC1=C=S → C[C@@]1([SiH3])[C@H]2C(=S)[C@@]3(OC3=O)[C@H]21: 8.1, -73.8
CN1OC1=C=N.S=C1C=CO1 → CN1O[C@@]12C(=N)[C@@H]1OC(=S)[C@@H]12: 10.4, -61.9
C/C=N\c1nnsc1C.C=C=C=NCS → C=C1/C(=N\CS)N(c2nnsc2C)C1C: 18.3, -49.8
C=C=CN.CC#C/C=C/N → C=C1C(C)=C(/C=C/N)C1N: 23.4, -49.8